Calculated start, saddle point and product (electronic energies, gas phase; ±1.4 kcal/mol)

CC[C@@H]1[C@H]2NN[C@@H]1N2 → CC[C@H]1C=[NH+][C@@H]1N[NH-] (ring opening)

Start (Å)
C 2.11 1.49 0.08
C 0.70 1.32 0.63
C 0.20 -0.10 0.46
C -1.31 -0.35 0.68
N -1.39 -1.81 0.53
N -0.69 -1.94 -0.77
C -0.28 -0.53 -0.95
N -1.52 0.22 -0.68
H 2.14 1.30 -0.99
H 2.80 0.81 0.57
H 2.47 2.51 0.25
H 0.01 2.00 0.13
H 0.68 1.57 1.69
H 0.85 -0.82 0.96
H -1.89 0.04 1.52
H -2.35 -2.06 0.34
H 0.13 -2.50 -0.57
H 0.26 -0.36 -1.88
H -2.32 -0.18 -1.16

Saddle point (Å), 51.7 kcal/mol above the start
C 2.14 1.28 0.12
C 0.70 1.40 0.60
C -0.00 0.05 0.63
C -1.49 0.07 0.87
N -1.10 -2.64 -0.03
N -0.40 -1.92 -0.93
C -0.42 -0.45 -0.80
N -1.74 0.07 -0.52
H 2.19 0.88 -0.89
H 2.72 0.62 0.77
H 2.64 2.25 0.11
H 0.14 2.08 -0.04
H 0.69 1.82 1.61
H 0.57 -0.68 1.21
H -2.10 0.53 1.62
H -1.97 -2.14 0.12
H 0.54 -2.27 -1.00
H 0.09 -0.03 -1.66
H -2.58 -0.29 -0.96

Product (Å), 50.4 kcal/mol from the start
C 2.15 1.13 0.29
C 0.69 1.40 0.65
C -0.14 0.13 0.62
C -1.64 0.27 0.77
N -0.72 -2.75 -0.14
N -0.34 -1.83 -1.03
C -0.48 -0.41 -0.81
N -1.86 0.03 -0.60
H 2.24 0.70 -0.71
H 2.59 0.42 1.00
H 2.74 2.04 0.31
H 0.26 2.13 -0.05
H 0.63 1.84 1.64
H 0.31 -0.64 1.24
H -2.23 0.96 1.36
H -1.35 -2.27 0.51
H 0.40 -2.13 -1.63
H 0.01 0.09 -1.64
H -2.65 -0.50 -0.96

Changing bonds at start, saddle and product (Å; atoms numbered as listed): C4-N5 1.47, 2.88, 3.29


CO[C@@H](C)[C@@](O)(F)CBr → COC(C)C(=O)CBr.F (loss of hydrogen fluoride)

Start (Å)
C 1.87 1.61 0.18
O 0.64 0.99 0.51
C 0.39 -0.19 -0.23
C 1.36 -1.31 0.08
C -1.05 -0.59 0.09
O -1.39 -1.60 -0.79
F -1.09 -1.09 1.38
C -1.98 0.60 0.04
Br -3.83 0.04 0.21
H 2.72 1.03 0.54
H 1.96 1.74 -0.91
H 1.87 2.58 0.66
H 0.41 0.04 -1.31
H 2.36 -1.08 -0.29
H 1.03 -2.23 -0.41
H 1.40 -1.48 1.15
H -2.33 -1.76 -0.69
H -1.90 1.11 -0.91
H -1.78 1.28 0.86

Saddle point (Å), 46.8 kcal/mol above the start
C 1.87 1.60 0.11
O 0.61 1.02 0.39
C 0.37 -0.16 -0.35
C 1.27 -1.32 0.03
C -1.10 -0.48 -0.24
O -1.52 -1.55 -0.83
F -1.28 -1.44 1.33
C -2.00 0.68 0.05
Br -3.86 0.20 0.10
H 2.69 0.99 0.49
H 2.01 1.76 -0.96
H 1.88 2.57 0.62
H 0.49 0.05 -1.43
H 2.29 -1.13 -0.27
H 0.93 -2.22 -0.47
H 1.23 -1.47 1.11
H -1.62 -1.95 0.26
H -1.87 1.40 -0.76
H -1.73 1.14 0.99

Product (Å), 4.8 kcal/mol from the start
C 1.90 1.87 -0.50
O 0.77 1.27 0.10
C 0.54 -0.05 -0.34
C 1.54 -1.06 0.20
C -0.88 -0.43 0.07
O -1.23 -1.59 0.04
F -3.27 -3.34 0.41
C -1.78 0.72 0.45
Br -3.58 0.17 0.84
H 2.83 1.38 -0.19
H 1.83 1.83 -1.59
H 1.92 2.90 -0.17
H 0.54 -0.08 -1.44
H 2.54 -0.86 -0.19
H 1.25 -2.06 -0.10
H 1.57 -1.01 1.28
H -2.65 -2.64 0.32
H -1.81 1.44 -0.36
H -1.37 1.22 1.32

Changing bonds at start, saddle and product (Å; atoms numbered as listed): C5-F7 1.39, 1.85, 3.77; O6-H17 0.97, 1.18, 1.79; F7-H17 2.51, 1.23, 0.93